Partners for CC(=O)c1ccccn1: lowest computed barriers found (gas phase, electronic energies; relative to separate molecules; machine-learned potential, ±0.8 kcal/mol)

| partner | products | barrier (kcal/mol) | reaction energy (kcal/mol) |
|---|---|---|---|
| vinyl alcohol | CC(=O)C1=N[C@@H]2C=C[C@H]1[C@H](O)C2 | 32.0 | -4.9 |
| pyrrole | CC(=O)[C@@]12C=C[C@@H](C=N1)[C@H]1C=CN[C@H]12 | 40.4 | 18.9 |
| hydrazine | C/C(O)=C1\N=CC=CC1NN | 27.8 | 15.0 |
| methylenetrimethylphosphorane | C=C(OP(C)(C)(C)C)c1ccccn1 | 10.7 | -13.9 |
| phosphaethene | CC(=O)[C@@]12C=C[C@@H](C=N1)PC2 | 13.8 | -12.2 |
| hydroxylamine | CC(O)(NO)c1ccccn1 | 31.4 | -14.4 |